Loss of ketene: 6 computed examples (electronic energies, gas phase; products apart; closed-shell steps only; from a machine-learned potential, ±0.6 kcal/mol)

barrier, reaction energy in kcal/mol
C#COC(C)(O)C#CCl>>C=C=O.CC(=O)C#CCl  18.2  -24.5
C#CON[C@@H](Cl)[C@H](O)OC>>C=C=O.COC(O)C(=N)Cl  19.4  -57.0
C#COC(C)(N)N=C>>C=C=O.C=NC(=C)N  25.8  -12.5
C#COC(C)(O)C#CCl>>C=C(O)C#CCl.C=C=O  31.1  -14.8
CC(=O)C(F)(Br)C=O>>C=C=O.O/C=C(\F)Br  59.3  35.5
C/C(=C\Cl)C(C)(C)CC=O>>C=C=O.CC(C)=C(C)CCl  68.6  19.9